Isomers, calculated energies in kcal/mol (gas phase, electronic energies; best shapes found; from a machine-learned potential, ±0.6 kcal/mol)

CC/C(F)=C/OC < COCC1(F)CC1 < [CH2-]/[O+]=C\C(F)CC
0, 9, 44

---

CC1=C(SBr)CC(=O)S1 < CC1=C(Br)SCC(=O)S1 < CC1=C(Br)SC=C(O)S1 < CC(=S)C(Br)SC=C=O
0, 9, 25, 35

---

BCO/C=C(C)/C=C\[SiH3] < BCO[C@H]1C(=C)C[C@H]1[SiH3] < BCOC(C=[SiH2])C(=C)C
0, 10, 22

---

C/C=C(/C)C(N)=O < C/C=C(/C)NC=O < C=C/C(C)=C/NO < C=C/C(C)=C/ON < C/C=C(/C)C1NO1
0, 6, 62, 65, 71

---

O=C1N=CSCN1 < O=C1N=CNCS1 < O=C=NC1NCS1 < C=[NH+]C([S-])N=C=O < O=C=N/C=[NH+]\C[S-]
0, 1, 17, 36, 39

---

C=C=C(O)C(=C)C(C)N < C=C1C(=O)[C@]1(C)[C@H](C)N < C=C=C1O[C@]1(C)[C@H](C)N < C=C1[NH2+][C@@H](C)[C@@]2(C)O[C-]12
0, 6, 17, 47

---

CC1=C[C@]2(F)CCC(=N)[C@H]12 < CC1=CC2(F)CCC(N)=C12 < CC1=C=C(N)CCC(F)=C1 < CC1=CC2=C1C(N)(F)CC2
0, 18, 19, 46

---

CCC(=O)NOC=O < CC/C(O)=N\OC=O < C/C=C(/O)N1OC1O
0, 5, 39

---

OCC1NCC(F)=CO1 < O=CC(F)C/N=C/CO < O=CC(F)CN/C=C/O < O/C=C(/F)C/N=C/CO < C=NC(CO)O/C=C\F
0, 2, 8, 9, 22

---

C/C=C(\S)C(C)=S < CCC(=S)C(C)=S < C=C(S)C(=S)CC < C/C(S)=C1\SC1C < C=C1SC1(S)CC
0, 2, 4, 10, 14